Easiest reactions found, calculated (gas phase, electronic energies; products apart; ±0.5 kcal/mol)

# CCC1(C)C[SiH2]S1

| product | barrier (kcal/mol) | reaction energy (kcal/mol) |
|---|---|---|
| C=C(C)CC.[SiH2]=S | 29.1 | 31.5 |
| CC1(S)CC[SiH2]C1 | 66.6 | 7.5 |